Computed reactions, easiest found (gas phase, electronic energies; products apart; closed-shell steps only; from a machine-learned potential)

{"reactant": "C/C=C(\\CNN)NC", "reactions_kcal_mol": [{"product": "C/C=C/NC.C=NN", "reaction_energy": 16.3, "barrier": 93.1, "error": 2.1}]}